Calculated reactions, lowest barriers found (gas phase, electronic energies; relative to separate molecules; products apart, ions in contact; closed-shell steps only)

O=CON1CN1

| product | reaction energy (kJ/mol) | barrier (kJ/mol) |
|---|---|---|
| C1N=N1.O=CO | -106 ± 2 | 68 ± 2 |
| O=CNCN=O | -110 ± 2 | 171 ± 2 |
| N=NCOC=O | -174 ± 2 | 191 ± 2 |

C/N=c1\ccoo1.OC#CC1=NC1

| product | reaction energy (kJ/mol) | barrier (kJ/mol) |
|---|---|---|
| C/[NH+]=c1\ccoo1.[O-]C#CC1=NC1 | -73 ± 4 | -61 ± 4 |

CON(C)C(C)CC(C)=S

| product | reaction energy (kJ/mol) | barrier (kJ/mol) |
|---|---|---|
| C=NC(C)CC(C)=S.CO | -71 ± 3 | 244 ± 9 |
| C/N=C(/C)CC(C)=S.CO | -81 ± 3 | 249 ± 3 |

C[C@H]1CC=C(O)[C@@](C)(Cl)P1O

| product | reaction energy (kJ/mol) | barrier (kJ/mol) |
|---|---|---|
| C[C@H]1CCC(=O)[C@@](C)(Cl)P1O | -39 ± 3 | 156 ± 3 |
| C=C1C(O)=CCC(C)P1O.Cl | 67 ± 3 | 197 ± 3 |
| C/C=P/O.C=C/C(O)=C(/C)Cl | 187 ± 3 | 243 ± 3 |
| CC1=PC(C)(Cl)C(O)=CC1.O | 130 ± 3 | 282 ± 3 |

C[C@H](Cl)[C@@H]1C[C@@H]2ON12

| product | reaction energy (kJ/mol) | barrier (kJ/mol) |
|---|---|---|
| C[C@H](Cl)[C@@H]1CC(=O)N1 | -293 ± 2 | 155 ± 9 |

O=C(F)/C=C(\O)CO

| product | reaction energy (kJ/mol) | barrier (kJ/mol) |
|---|---|---|
| O=C(F)CC(=O)CO | 7 ± 2 | 262 ± 2 |
| OCC(O)=C=C(O)F | 210 ± 2 | 388 ± 2 |

CCS/C=C\Cl.C[C@@H]1[C@H](O)[C@@H]1O

| product | reaction energy (kJ/mol) | barrier (kJ/mol) |
|---|---|---|
| CCS[C@H](CCl)O[C@@H]1[C@H](C)[C@@H]1O | -69 ± 4 | 193 ± 4 |

C/N=C1/CBC1C

| product | reaction energy (kJ/mol) | barrier (kJ/mol) |
|---|---|---|
| BC/C(C=C)=N/C | 9 ± 2 | 75 ± 2 |
| C/C=B/C/C=N/C | 33 ± 2 | 167 ± 2 |
| CNC1=C(C)BC1 | -59 ± 2 | 261 ± 3 |

OC1=C(Cl)CN=CC1

| product | reaction energy (kJ/mol) | barrier (kJ/mol) |
|---|---|---|
| C#N.C=C(O)C(=C)Cl | 118 ± 2 | 224 ± 2 |
| OC1=C(Cl)[CH-][NH+]=CC1 | 110 ± 2 | 276 ± 2 |
| OC1=CCN2CC12Cl | 101 ± 2 | 292 ± 2 |
| O=C1CC=NCC1Cl | -13 ± 2 | 314 ± 2 |
| Cl.O=C1C=CN=CC1 | 30 ± 2 | 358 ± 2 |
| C/C=N\CC(Cl)=C=O | 120 ± 2 | 417 ± 2 |

NC(=O)C(N)(O)C1=CC1

| product | reaction energy (kJ/mol) | barrier (kJ/mol) |
|---|---|---|
| N.NC(=O)C(=O)C1=CC1 | 47 ± 3 | 162 ± 3 |
| N=C(O)C(N)(O)C1=CC1 | 64 ± 3 | 212 ± 3 |
| N=C(C(N)=O)C1=CC1.O | 45 ± 3 | 244 ± 3 |
| NC(=O)C1(N)OC12CC2 | -24 ± 3 | 303 ± 3 |
| N=C=O.NC(O)C1=CC1 | 91 ± 3 | 404 ± 3 |

C=C(CC)C(C)(O)NC

| product | reaction energy (kJ/mol) | barrier (kJ/mol) |
|---|---|---|
| C=C(CC)C(C)=O.CN | 30 ± 3 | 158 ± 3 |
| C=C(CC)/C(C)=N/C.O | 34 ± 3 | 220 ± 3 |
| C=CCC.CNC(C)=O | -15 ± 3 | 301 ± 3 |
| C.C=C(CC)C(=O)NC | -36 ± 3 | 313 ± 3 |
| C=C(O)C(=C)CC.CN | 78 ± 3 | 317 ± 3 |

C[C@H]1CNCO[C@@H]1C

| product | reaction energy (kJ/mol) | barrier (kJ/mol) |
|---|---|---|
| C=NC[C@H](C)[C@@H](C)O | 47 ± 2 | 279 ± 3 |
| C=NCOC(C)CC | 86 ± 2 | 462 ± 2 |